Calculated reactions and barriers (electronic energies, gas phase; products apart; closed-shell steps only; machine-learned potential, ±0.6 kcal/mol)

CC/[C:1](C)=C(/[SiH2]C)[OH:2]>>CC[CH:1](C)C([SiH2]C)=[O:2]
broken O2–H3; formed C1–H3
reaction energy -5.2 kcal/mol, Ea = 65.3 kcal/mol

C[SiH2]/C(=C(\C)[CH2:2][CH3:1])[OH:3]>>C[SiH2]C(C(C)=[CH2:2])=[O:3].[CH4:1]
broken C1–C2, O3–H4; formed C1–H4
reaction energy 11.1 kcal/mol, Ea = 67.3 kcal/mol